Calculated reactions, lowest barriers found (gas phase, electronic energies; products apart; from a machine-learned potential, ±0.7 kcal/mol)

reactant: CB/C(O)=N\C=C\NC
product: CN[C@H]1C=N[C@H](O)B1C
reaction energy: 0.2 kcal/mol
barrier: 10.9 kcal/mol


reactant: CC[C@H](C)SS[C@@H](N)S
product: CC[C@H](C)SS[C@@H]([NH3+])[S-]
reaction energy: 15.5 kcal/mol
barrier: 33.5 kcal/mol

reactant: CC[C@H](C)SS[C@@H](N)S
product: CCC(C)SS.NC=S
reaction energy: 7.7 kcal/mol
barrier: 37.7 kcal/mol

reactant: CC[C@H](C)SS[C@@H](N)S
product: CCC(C)SSC=N.S
reaction energy: 12.9 kcal/mol
barrier: 45.1 kcal/mol

reactant: CC[C@H](C)SS[C@@H](N)S
product: C=CCC.NC(S)SS
reaction energy: 27.8 kcal/mol
barrier: 61.4 kcal/mol